[R]C=CC=O with methylamine (addition): calculated barriers against R (gas phase, electronic energies; relative to separate molecules; lowest routes found; machine-learned potential, ±0.6 kcal/mol)

R = chloro: CN.O=C/C=C/Cl → CNC(Cl)/C=C\O

barrier relative to R = H, reaction energy (kcal/mol)
acetoxy: -1.3, -17.8
cyano: -0.8, -14.1
H: 0.0, -13.9
acetyl: 0.3, -15.5
chloro: 3.7, -19.3
(R = H: 12.8 kcal/mol)